Addition, calculated barrier and reaction energy (gas phase, electronic energies; relative to separate molecules; closed-shell steps only)

(barrier, reaction energy; eV)
C=P(C)(C)C.CC(Cl)Br | CC(Cl)(Br)P(C)(C)(C)C | 0.69 ± 0.03 | -0.15 ± 0.03
Br.CC(=O)CCCCl | CC(O)(Br)CCCCl | 0.85 ± 0.02 | -0.39 ± 0.03
NC1([SiH3])C=N1.OC/N=N\C=S | NC1([SiH2]N(CO)/N=C\S)C=N1 | 0.88 ± 0.04 | -2.35 ± 0.03
Br.CC(Cl)c1ccco1 | C[C@@H](Cl)[C@H]1C=C[C@H](Br)O1 | 1.03 ± 0.03 | -0.18 ± 0.03
C#C[SiH2]N.NCC=C=S | NC/C=C(\S)C=C=[SiH]N | 1.20 ± 0.03 | -0.44 ± 0.03
C=C(C)CCCl.C=CO | CC(C)(CC=O)CCCl | 1.27 ± 0.03 | -1.31 ± 0.03
C/C(Cl)=N/O.CC(=S)C(C)=S | C/C(Cl)=N/O[SH+]/C(C)=C(\C)[S-] | 1.40 ± 0.09 | 1.01 ± 0.03
C#CCC(C)Cl.Oc1ccccc1 | C[C@@H](Cl)C/C=C/[C@@H]1C=CC=CC1=O | 1.62 ± 0.04 | -0.72 ± 0.04
CC(Cl)C(N)=O.NO | C[C@@H](Cl)[C@@](N)(O)ON | 1.64 ± 0.02 | -0.04 ± 0.02
CS(=O)(=O)CCCl.NO | CS(=O)(O)(CCCl)ON | 1.91 ± 0.03 | 1.58 ± 0.03
C1=CCC=C1.FC(F)(F)OCCCl | FC(F)(F)OC[C@@H](Cl)[C@@H]1C=CCC1 | 2.22 ± 0.04 | -0.93 ± 0.04
C1=CCC=C1.CC(Cl)OC(F)(F)F | FC(F)(F)O[C@@H](Cl)C[C@H]1C=CCC1 | 2.51 ± 0.04 | -0.81 ± 0.04
BO.CC(Cl)Oc1ccccc1 | BO[C@@H]1C=C(O[C@H](C)Cl)C=CC1 | 2.58 ± 0.04 | 0.82 ± 0.04
C=CC(=C)OC.CC(Cl)OC(F)(F)F | C/C=C(\CCC(Cl)OC(F)(F)F)OC | 2.80 ± 0.10 | -0.96 ± 0.04
CC(=O)CC(C)Cl.P | C[C@@H](Cl)C[C@H](C)OP | 2.89 ± 0.03 | -0.66 ± 0.02